Easiest computed reactions found for FCC(F)F, by partner (electronic energies, gas phase; reactants and products apart; closed-shell steps only; machine-learned potential, ±0.6 kcal/mol)

| partner | products | barrier (kcal/mol) | reaction energy (kcal/mol) |
|---|---|---|---|
| diazomethane | C/N=N\C(F)C(F)F | 43 | -7 |
| formonitrile oxide | O/N=C\C(F)C(F)F | 53 | -32 |
| 2-methoxybutadiene | CO/C(C)=C/CC(F)(F)CF | 58 | -26 |
| ethanol | CCOC(F)CF.F | 66 | -6 |
| hydrogen sulfide | F.FCC(F)S | 69 | -2 |
| methyl vinyl ether | COC(F)CCC(F)F | 73 | -35 |